Computed reactions, easiest found (gas phase, electronic energies; relative to separate molecules; closed-shell steps only; machine-learned potential, ±0.8 kcal/mol)

CN1CC=NNC1=C=C=S

| product | reaction energy (kcal/mol) | barrier (kcal/mol) |
|---|---|---|
| CN1CC=NN=C1C=C=S | +4.4 | 43.3 |
| CSC#CC1=NCC=NN1 | +6.1 | 71.1 |
| CN1C[C]NNC1=C=C=S | +41.9 | 78.6 |
| C[NH+]1CC=NN=C1C#C[S-] | +36.9 | 86.0 |

---

CSC1([O-])OC(=O)C=C1CCl

| product | reaction energy (kcal/mol) | barrier (kcal/mol) |
|---|---|---|
| CSC1(CCl)C=C([O-])OC1=O | -5.0 | 2.8 |

---

CC1=NCN=C1.OCC1N=C1F

| product | reaction energy (kcal/mol) | barrier (kcal/mol) |
|---|---|---|
| CC1=NC=N[C@@H]1[C@@]1(F)N[C@@H]1CO | -38.6 | 23.9 |
| CC1=NCNC1N1C(F)=C1CO | +24.3 | 39.0 |
| C[C@@]1(OC[C@@H]2N=C2F)C=NCN1 | -2.7 | 39.8 |
| C/C=N/C/N=C\OCC1N=C1F | +7.5 | 85.2 |